Calculated relative energies of isomers, eV (gas phase, no zero-point energy; best shapes found; from a machine-learned potential)

C[C@H]1[C@@H]2OC[C@@]1(C)NC2(C)C  0.00
C=C(C=O)C(C)CC(C)(C)N  0.22 ± 0.03
C=C1CO[C@H](C(C)(C)N)[C@@H]1C  0.39 ± 0.03

---

CC1(C)C=CCOC1  0.00
C=CCC(C)(C)C=O  0.07 ± 0.01
CC(C)(C)/C=C\C=O  0.10 ± 0.01
C[C@]12COCC[C@H]1C2  0.36 ± 0.01

---

C=C1N=C(N)N=C(C)O1  0.00
C=C(C)/N=C(/N)N=C=O  0.13 ± 0.03
C=C=NC(=N)NC(C)=O  0.83 ± 0.03
C=C=N/C(N)=N\C(C)=O  0.95 ± 0.03
C#C/N=C(N)\N=C(\C)O  1.47 ± 0.03

---

C[C@]12S[C@H]1C[C@@H](S)C2=O  0.00
C[C@]1(S)C[C@H]2S[C@H]2C1=O  0.14 ± 0.03
C[C@]1(S)C=C[C@@H](S)C1=O  0.22 ± 0.03
C[C@]1(S)C=CC(=S)[C@H]1O  0.42 ± 0.03
C[C@@]12C[C@@H](S1)[C@@H](S)C2=O  0.43 ± 0.03
C[C@]12C=C[C@@H](S)[C@@]1(O)S2  0.54 ± 0.03
C[C@]1(S)C=C[C@H]2S[C@]21O  0.73 ± 0.03

---

O=NNC=S  0.00
O=N/N=C/S  0.51 ± 0.02
O=N/N=C\S  0.60 ± 0.02
SC1N2ON12  2.99 ± 0.02

---

C[C@H](O)[C@@]1(F)N[C@H]1C  0.00
CCC(C)/C(F)=[NH+]/[O-]  1.19 ± 0.02
C[C@H]1[C@H](C)C1(F)NO  1.34 ± 0.02

---

C[CH+]/C=C1\CCC1C(C)=O  0.00
CC/C=C1/[C@H]2C[C@@H]1[O+]=C2C  0.19 ± 0.02
CC(=O)C1CC[C+]1C1CC1  0.40 ± 0.02
CC1=[O+][C@]2(C3CC3)CC[C@H]12  0.50 ± 0.02
CC(=[OH+])[C@H]1[C@H]2C[C@@]12C1CC1  1.18 ± 0.02

---

N[C@H]1C[C@H](P)SS1  0.00
N=CCC(P)SS  0.51 ± 0.02
N/C=C/C(P)SS  0.53 ± 0.02
NC(CC=P)SS  0.58 ± 0.02
NC(S)CC(P)=S  0.70 ± 0.02

---

NC(=O)C/C(C=O)=N/C=S  0.00
NC(C=O)/C(C=O)=N\C=S  1.05 ± 0.03
NC1C=C(C=O)N(C=S)O1  2.00 ± 0.03
N/C=C\C(C=O)=[N+](/[O-])C=S  2.45 ± 0.03
NC1=C[C@]2(C=O)[C@H](S)N2O1  2.63 ± 0.03

---

C=CC1=C(C)[BH-](O)[O+]=C1  0.00
C=CC1=COBC1(C)O  0.70 ± 0.03
C=C=C1COBC1(C)O  1.30 ± 0.03
C=C1[C@H]2[C@@H]1OB[C@@]2(C)O  1.63 ± 0.03
C=C=C1C=[O+][BH2-]C1(C)O  2.52 ± 0.03